Calculated reaction energies (electronic energies, gas phase; reactants and products apart; closed-shell steps only; machine-learned potential, ±0.6 kcal/mol)

Start: CCC(F)(S)COC
* CCC(=S)COC.F, ΔE +11.4 kcal/mol
* C/C=C(\S)COC.F, ΔE +12.0 kcal/mol
* CC/C(S)=C\OC.F, ΔE +13.6 kcal/mol
* CC/C(F)=C\OC.S, ΔE +22.2 kcal/mol
* C/C=C(\F)COC.S, ΔE +21.1 kcal/mol
* CCC(F)(CS)OC, ΔE -9.5 kcal/mol
* CCC(F)=S.COC, ΔE +17.8 kcal/mol
* CC.COCC(F)=S, ΔE +19.3 kcal/mol

---

Start: C/C=C(\C)CC(C)OC
* C=C(C)CC.C=COC, ΔE +22.1 kcal/mol
* C=CC/C(C)=C/C.CO, ΔE +18.7 kcal/mol
* CC[C@@]1(C)CO[C@H](C)C1, ΔE -18.9 kcal/mol

---

Start: CSC(=S)Cl.N#CCCBr
* CSC(S)(Cl)N=C=CCBr, ΔE +21.3 kcal/mol
* CSC(Cl)SN=C=CCBr, ΔE +25.1 kcal/mol
* CS/C(CCBr)=N\C(=S)Cl, ΔE -4.2 kcal/mol
* C/N=C(/CCBr)SC(=S)Cl, ΔE +0.9 kcal/mol
* C=C=NC(Cl)(SC)SCBr, ΔE +23.9 kcal/mol
* N=C(CCBr)CSC(=S)Cl, ΔE -6.2 kcal/mol

---

Start: C[C@]12C[C@H](C1)C(N)=N2
* CC12CC=C(N)N1C2, ΔE +2.4 kcal/mol
* C[C@]12C[C@H](C1)C(=N)N2, ΔE -1.9 kcal/mol
* C=C1CC(C(=N)N)C1, ΔE +2.7 kcal/mol
* CC1(N=C=N)CCC1, ΔE +3.1 kcal/mol